Lowest calculated barriers found (electronic energies, gas phase; products apart; closed-shell steps only; from a machine-learned potential)

product, barrier, reaction energy (kcal/mol)

COc1ccc(NC(=O)NF)cc1
COc1ccc(N/C(O)=N\F)cc1	46 ± 1	9 ± 1  ([1,3] hydrogen shift)
COc1ccc(N=C=O)cc1.NF	49 ± 1	20 ± 1
COc1ccc([NH2+]/C([O-])=N/F)cc1	50 ± 1	28 ± 1  ([1,3] hydrogen shift)
COc1ccc(/N=C(\O)NF)cc1	81 ± 1	17 ± 1
COC1=CC/C(=N/C(=O)NF)C=C1	86 ± 1	32 ± 1  (hydrogen shift)
C=O.O=C(NF)Nc1ccccc1	115 ± 1	18 ± 1  (loss of formaldehyde)

* * *

CC/C(=C/C(S)NO)OC
CC/C(=C/C([S-])[NH2+]O)OC	31 ± 1	12 ± 1  ([1,3] hydrogen shift)
CC/C(=C/C(=N)S)OC.O	59 ± 1	-32 ± 1  (loss of water)
CCC(=O)[C@@H](C)[C@@H](S)NO	74 ± 1	-26 ± 1  ([1,3] shift of a group)

* * *

CC[C@@H]1C[C@H](C)CCN1
CC[C@@H]1C[C@H](C)[CH-]C[NH2+]1	75 ± 1	70 ± 1  (hydrogen shift)
CC/C=N/CCC(C)C	106 ± 1	15 ± 1

* * *

NC1=C(O)C1N
N/C=C(/N)[C]O	22 ± 1	-3 ± 1  (ring opening)
N.NC1=CC1=O	32 ± 1	-11 ± 1  (loss of ammonia)
N.N=C1C=C1O	45 ± 1	8 ± 1  (loss of ammonia)
NC1(N)C=C1O	62 ± 1	-3 ± 1  ([1,3] shift of a group)
NCC(N)=C=O	63 ± 1	-31 ± 1
NC1=C(N)C1=O.[H][H]	63 ± 1	3 ± 1  (loss of hydrogen)

* * *

CC(=O)ONC(=O)NCl
CC(=O)O[NH2+]/C([O-])=N/Cl	42 ± 1	23 ± 1  ([1,3] hydrogen shift)
CC(=O)ON/C(O)=N\Cl	43 ± 1	8 ± 1  ([1,3] hydrogen shift)
CC(=O)O/N=C(/O)NCl	46 ± 1	13 ± 1  ([1,3] hydrogen shift)
CC(=O)O/N=C(\[O-])[NH2+]Cl	46 ± 1	31 ± 1  ([1,3] hydrogen shift)

* * *

C/N=N/C(O)/N=C\F
C[N-]NC(O)=[N+]=CF	54 ± 1	12 ± 1  ([1,2] hydrogen shift)
C=NN1C(O)N1CF	64 ± 1	34 ± 1
CN/N=C(O)\N=C/F	67 ± 1	-6 ± 1  ([1,3] hydrogen shift)
C=NNC(O)/N=C\F	71 ± 1	0 ± 1  ([1,3] hydrogen shift)

* * *

C[S+](C(=N)N=O)c1nn[c-][nH]1
CSC(=N)N=O.N#CNC#N	15 ± 1	-66 ± 1

* * *

C=C(N)C(O)C(=C)F
C=C(F)[C@@H]1O[C@@]1(C)N	44 ± 1	7 ± 1
N[C@@]12CC[C@]1(F)[C@@H]2O	54 ± 1	18 ± 1
C=C(F)C(O)C(C)=N	66 ± 1	-6 ± 1  ([1,3] hydrogen shift)
NC1CCC(F)=C1O	73 ± 1	-15 ± 1
N=C1CC[C@@H](F)[C@@H]1O	75 ± 2	-20 ± 1
C#CF.C/C(N)=C/O	77 ± 1	55 ± 1
C#CC(O)C(=C)N.F	78 ± 1	29 ± 1  (loss of hydrogen fluoride)
C#CN.C/C(F)=C\O	79 ± 1	44 ± 1
C=C=C(O)C(=C)N.F	80 ± 1	23 ± 1  (loss of hydrogen fluoride)